Calculated start, saddle point and product (electronic energies, gas phase; machine-learned potential, ±0.03 eV)

CCC(Br)(CC)CN → CCC1(CC)C[NH2+]1.[Br-] (loss of bromide)

22
reactant, positions in Å
C -1.48 -1.87 -1.17
C -0.24 -1.54 -0.36
C 0.24 -0.09 -0.40
Br 0.76 0.33 -2.27
C 1.46 0.08 0.49
C 2.05 1.48 0.58
C -0.88 0.91 -0.07
N -1.34 0.69 1.30
H -1.36 -1.58 -2.21
H -2.36 -1.37 -0.77
H -1.67 -2.94 -1.13
H 0.59 -2.17 -0.67
H -0.42 -1.75 0.70
H 2.23 -0.62 0.13
H 1.16 -0.26 1.48
H 2.97 1.45 1.16
H 2.29 1.87 -0.41
H 1.37 2.17 1.07
H -0.49 1.92 -0.20
H -1.68 0.79 -0.78
H -1.21 1.51 1.88
H -2.33 0.46 1.33

22
transition state, 1.63 eV above the reactant
C -1.62 -1.78 -0.98
C -0.34 -1.56 -0.20
C 0.08 -0.13 -0.01
Br 1.17 0.07 -2.60
C 1.41 0.09 0.67
C 1.88 1.53 0.75
C -0.75 0.98 -0.44
N -1.18 0.70 0.95
H -1.51 -1.37 -1.99
H -2.49 -1.32 -0.51
H -1.82 -2.84 -1.06
H 0.49 -2.02 -0.73
H -0.39 -2.03 0.79
H 2.11 -0.48 0.07
H 1.36 -0.37 1.65
H 2.84 1.58 1.25
H 1.99 1.94 -0.26
H 1.20 2.17 1.32
H -0.28 1.94 -0.57
H -1.51 0.77 -1.18
H -0.90 1.34 1.67
H -2.06 0.24 1.09

22
product, 1.49 eV relative to the reactant
C -1.67 -1.79 -0.88
C -0.36 -1.55 -0.14
C -0.00 -0.11 0.13
Br 1.16 0.20 -2.81
C 1.37 0.09 0.72
C 1.83 1.53 0.86
C -0.64 0.95 -0.63
N -1.11 0.70 0.82
H -1.60 -1.39 -1.89
H -2.54 -1.35 -0.38
H -1.86 -2.85 -0.95
H 0.45 -1.93 -0.76
H -0.34 -2.09 0.81
H 2.04 -0.42 0.03
H 1.41 -0.43 1.68
H 2.80 1.56 1.36
H 1.95 1.98 -0.13
H 1.15 2.15 1.45
H -0.14 1.90 -0.74
H -1.39 0.71 -1.36
H -0.83 1.35 1.53
H -2.00 0.25 0.95

Changing bonds at start, saddle and product (Å; atoms numbered as listed): C3-Br4 1.98, 2.81, 3.17; C3-N8 2.45, 1.78, 1.54


C/C(F)=N\C=C\O → C=C(F)/N=C\CO ([1,5] hydrogen shift)

13
reactant, positions in Å
C -1.16 -1.22 0.57
C -1.49 -0.12 -0.38
F -2.70 -0.32 -0.94
N -0.89 0.93 -0.71
C 0.40 1.21 -0.23
C 1.45 0.40 -0.37
O 2.73 0.69 -0.01
H -2.03 -1.44 1.18
H -0.31 -0.95 1.19
H -0.91 -2.13 0.01
H 0.52 2.21 0.15
H 1.37 -0.58 -0.82
H 2.75 1.57 0.38

13
transition state, 1.90 eV above the reactant
C 0.54 1.52 -0.14
C 0.90 0.65 -1.19
F 1.20 1.21 -2.37
N 0.74 -0.65 -1.24
C 0.02 -1.23 -0.28
C -0.51 -0.60 0.88
O -1.62 -1.19 1.46
H 1.01 1.37 0.82
H -0.55 0.67 0.35
H 0.40 2.56 -0.42
H -0.37 -2.21 -0.53
H 0.16 -0.27 1.67
H -2.20 -1.51 0.77

13
product, 0.53 eV relative to the reactant
C 1.13 1.67 -0.26
C 0.82 0.79 -1.19
F 0.61 1.19 -2.45
N 0.77 -0.60 -1.11
C 0.11 -1.17 -0.17
C -0.78 -0.54 0.87
O -1.84 -1.42 1.20
H 1.32 1.35 0.75
H -1.13 0.44 0.55
H 1.26 2.71 -0.51
H 0.15 -2.25 -0.13
H -0.21 -0.40 1.79
H -2.45 -1.45 0.46

Changing bonds at start, saddle and product (Å; atoms numbered as listed): C1-H9 1.08, 1.47, 2.70; C6-H9 2.70, 1.38, 1.09


C[C@@H](F)[Si@H]1CN(O)COC1=O → C[C@@H](F)[Si@H]1CN(O)CO1.[C-]#[O+] (loss of carbon monoxide)

21
reactant, positions in Å
C 1.82 2.29 -0.82
C 1.66 1.12 0.13
F 1.05 1.59 1.32
Si 0.59 -0.31 -0.48
C 0.15 -1.44 0.96
N -1.26 -1.87 0.85
O -1.39 -2.58 -0.39
C -2.20 -0.78 0.82
O -2.23 0.06 -0.36
C -1.09 0.41 -1.00
O -1.16 1.19 -1.92
H 2.40 3.08 -0.34
H 2.35 1.97 -1.71
H 0.85 2.68 -1.12
H 2.65 0.75 0.43
H 1.21 -0.96 -1.64
H 0.24 -0.89 1.90
H 0.76 -2.33 1.04
H -1.57 -3.48 -0.10
H -3.20 -1.19 0.86
H -2.00 -0.16 1.69

21
transition state, 0.88 eV above the reactant
C 2.15 1.92 -1.19
C 1.82 0.87 -0.15
F 1.69 1.52 1.10
Si 0.21 -0.09 -0.45
C -0.07 -1.07 1.15
N -1.34 -1.81 1.08
O -1.11 -2.87 0.13
C -2.32 -0.94 0.47
O -1.76 -0.29 -0.66
C -1.10 1.30 -0.40
O -1.82 2.17 -0.19
H 3.04 2.47 -0.91
H 2.32 1.44 -2.15
H 1.33 2.63 -1.30
H 2.67 0.18 -0.04
H 0.43 -0.73 -1.76
H -0.13 -0.37 1.99
H 0.74 -1.77 1.37
H -1.28 -3.66 0.65
H -3.17 -1.54 0.15
H -2.63 -0.21 1.22

21
product, -0.84 eV relative to the reactant
C 1.75 1.68 -1.44
C 1.71 0.74 -0.26
F 1.31 1.48 0.88
Si 0.53 -0.71 -0.43
C 0.16 -1.57 1.20
N -1.31 -1.78 1.10
O -1.48 -2.86 0.15
C -1.85 -0.60 0.45
O -1.02 -0.18 -0.64
C -1.44 3.14 -0.17
O -2.01 2.79 0.73
H 2.42 2.52 -1.25
H 2.11 1.15 -2.32
H 0.76 2.08 -1.66
H 2.72 0.38 -0.04
H 0.99 -1.54 -1.56
H 0.34 -0.89 2.03
H 0.63 -2.53 1.41
H -1.92 -3.53 0.68
H -2.84 -0.84 0.06
H -1.91 0.19 1.19

Bond lengths, start to saddle to product (Å; atoms in order): Si4-C10 1.90, 1.91, 4.33; O9-C10 1.35, 1.74, 3.38; Si4-O9 2.85, 1.99, 1.65